Calculated reaction energies (electronic energies, gas phase; ±0.5 kcal/mol)

reaction, reaction energy (kcal/mol)
FC1(F)[C@H]2C=C[C@H]21>>FC1(F)C=CC=C1  -44
FC1(F)[C@H]2C=C[C@H]21>>FC(F)=C1C=CC1  -16